[3,3] sigmatropic shift, calculated reaction energy and barrier (gas phase, no zero-point energy; closed-shell steps only; machine-learned potential)

(reaction energy, barrier; kJ/mol)
- C=CC(C)(N=C)SC(C)=O → C=C/C(C)=N\COC(C)=S: 13 ± 3, 134 ± 3
- O=C1CC=C2CC=C1C2Cl → C=C[C@@]12C[C@@H]1C(=C=O)[C@H]2Cl: -62 ± 3, 89 ± 3
- C=CC(=O)N(OC)C(=C)C → CO/N=C(\C)CCC=C=O: -13 ± 3, 178 ± 3
- CC[C@@]1(N=S)[C@H](N)N1C=S → CCC1=NSSC=NC1N: -174 ± 9, 55 ± 9
- C=CC(C)(N=C)SC(C)=O → C=N/C(C)=C/COC(C)=S: 30 ± 3, 143 ± 3
- C=CCN(C=C)OCC → C=CCC/C=N\OCC: -65 ± 3, 134 ± 3
- C=C1[C@@H](C)C=CS[C@@H]1C → C/C=C1/C[C@@H](C=S)[C@@H]1C: 99 ± 3, 223 ± 3
- C=CP(CC#N)ON=C → N#CC/P=C/CCN=O: 101 ± 3, 181 ± 3
- C/C=C(/C)[C@@H](Cl)[C@H](F)C#N → C/C(=C\Cl)C(C)N=C=CF: 141 ± 3, 225 ± 3
- CC[C@@]1(N=S)[C@H](N)N1C=S → CCC1=NS[NH2+]C1/N=C\[S-]: -104 ± 9, 51 ± 9